Partners for C=C=COC: lowest computed barriers found (electronic energies, gas phase; relative to separate molecules; machine-learned potential)

| partner | products | barrier (kcal/mol) | reaction energy (kcal/mol) |
|---|---|---|---|
| ozone | C=C1OOOC1OC | 2.2 ± 0.3 | -74.0 ± 0.4 |
| hydrogen bromide | C=CC(Br)OC | 15.2 ± 0.5 | -34.4 ± 0.5 |
| cyclopentadiene | CO/C=C1\C[C@H]2C=C[C@@H]1C2 | 19.0 ± 0.4 | -40.8 ± 0.4 |
| furan | CO/C=C1\C[C@H]2C=C[C@@H]1O2 | 20.0 ± 0.4 | -24.6 ± 0.4 |
| isoprene | C=C1CC=C(C)CC1OC | 21.5 ± 0.4 | -57.4 ± 0.4 |
| formic acid | C=CC(OC)OC=O | 22.2 ± 0.3 | -30.1 ± 0.3 |
| vinyl alcohol | CO/C=C(\C)CC=O | 22.4 ± 0.3 | -47.5 ± 0.3 |
| boron trifluoride | C=C(/C=[O+]/C)[B-](F)(F)F | 24.9 ± 0.7 | 7.5 ± 0.6 |
| pyridine | CO/C=C1\C[C@H]2C=C[C@@H]1C=N2 | 27.0 ± 0.8 | -19.0 ± 0.8 |
| 2-methoxybutadiene | C=C1CC=C(OC)CC1OC | 30.4 ± 0.7 | -56.0 ± 0.5 |
| phenol | CO/C=C(\C)C1C=CC=CC1=O | 32.3 ± 0.5 | -19.9 ± 0.5 |
| N,N-dimethylvinylamine | C#CC(CCN(C)C)OC | 32.6 ± 0.7 | -17.6 ± 0.7 |
| methyl vinyl ether | C#CC(CCOC)OC | 35.3 ± 0.4 | -19.8 ± 0.4 |